Calculated reactions (gas phase, no zero-point energy; closed-shell steps only; from a machine-learned potential)

**CC1(O)CC/C1=C/Br**
1. CC/C(=C/Br)C(C)=O; activation energy 78.2 ± 0.6 kcal/mol

* * *

**CC1=NN2CCC2S1**
1. C[C-]1N=NCCC=[S+]1; activation energy 38.1 ± 0.6 kcal/mol  (ring opening)
2. C=C.Cc1nncs1; activation energy 56.6 ± 2.1 kcal/mol  (retro-[2+2] cycloaddition)
3. CC(=S)/N=N\C1CC1; activation energy 71.9 ± 0.7 kcal/mol
4. C=C1NN2CCC2S1; activation energy 75.4 ± 0.6 kcal/mol  ([1,3] hydrogen shift)
5. CC(=N)SC1CC=N1; activation energy 75.5 ± 0.6 kcal/mol